Calculated reactions (electronic energies, gas phase; closed-shell steps only)

# NCCCCO
  C=CCCO.N   Ea = 69.5 ± 0.5 kcal/mol
  C=CCCN.O   Ea = 70.8 ± 0.4 kcal/mol
  C1CCOC1.N   Ea = 78.1 ± 0.4 kcal/mol
  C1CCNC1.O   Ea = 80.7 ± 0.4 kcal/mol
  C=N.CCCO   Ea = 83.7 ± 0.4 kcal/mol
  C=CCN.CO   Ea = 89.3 ± 0.4 kcal/mol
  NCCCC=O.[H][H]   Ea = 90.0 ± 0.4 kcal/mol
  C=O.CCCN   Ea = 90.8 ± 0.4 kcal/mol
  CC(O)CCN   Ea = 94.5 ± 0.4 kcal/mol
  NC1CCC1.O   Ea = 101.3 ± 2.0 kcal/mol
  NCC1CC1.O   Ea = 104.6 ± 0.4 kcal/mol
  C=C.NCCO   Ea = 108.6 ± 0.5 kcal/mol


# CC(=O)CC(N)CC(F)F
  C=C(C)O.N=CCC(F)F   Ea = 46.5 ± 0.7 kcal/mol
  C=C(C)O.N/C=C/C(F)F   Ea = 56.5 ± 0.7 kcal/mol
  CC(=O)C/C=C/C(F)F.N   Ea = 59.8 ± 0.7 kcal/mol
  C=C(O)CC(N)CC(F)F   Ea = 73.6 ± 0.7 kcal/mol
  CC(=O)/C=C/N.CC(F)F   Ea = 93.4 ± 0.7 kcal/mol
  CC(C)=O.N=CCC(F)F   Ea = 102.7 ± 0.7 kcal/mol
  CC(=O)CC=N.CC(F)F   Ea = 107.4 ± 0.7 kcal/mol


# CC(=O)NCCN
  C/C(O)=N/CCN   Ea = 37.0 ± 0.5 kcal/mol
  C/C(O)=N\CCN   Ea = 47.3 ± 0.5 kcal/mol
  CC1(O)NCCN1   Ea = 48.0 ± 0.5 kcal/mol
  C=CN.CC(=N)O   Ea = 66.9 ± 0.5 kcal/mol
  C=C(O)NCCN   Ea = 68.8 ± 0.5 kcal/mol
  C=C([O-])[NH2+]CCN   Ea = 74.8 ± 0.5 kcal/mol
  C.NCCN=C=O   Ea = 87.3 ± 0.5 kcal/mol
  C=NC(C)=O.CN   Ea = 98.7 ± 0.5 kcal/mol


# COc1ccc(CC(N)C(=O)O)cc1
  COc1ccc(CCN)cc1.O=C=O   Ea = 76.9 ± 1.0 kcal/mol
  COC1=CC=C2C[C@H](C(=O)O)N[C@H]2C1   Ea = 81.0 ± 1.0 kcal/mol


# NC(CC(=O)O)C(=O)O
  NC1CC(O)(O)OC1=O   Ea = 45.0 ± 0.6 kcal/mol
  NC1CC(=O)OC1(O)O   Ea = 49.1 ± 0.6 kcal/mol
  NC1CC(=O)OC1=O.O   Ea = 55.6 ± 0.6 kcal/mol
  NC1C=C(O)OC1(O)O   Ea = 57.2 ± 0.6 kcal/mol
  NC1=C(O)OC(O)(O)C1   Ea = 58.9 ± 0.6 kcal/mol
  NC(C=C(O)O)C(=O)O   Ea = 76.1 ± 0.6 kcal/mol
  CC(N)C(=O)O.O=C=O   Ea = 78.2 ± 0.6 kcal/mol
  NCCC(=O)O.O=C=O   Ea = 79.6 ± 0.6 kcal/mol


# NC(F)CO
  F.N=CCO   Ea = 38.4 ± 0.4 kcal/mol
  F.NC1CO1   Ea = 40.1 ± 0.4 kcal/mol
  F.N/C=C\O   Ea = 46.3 ± 0.3 kcal/mol
  [NH3+]C(F)[CH-]O   Ea = 82.0 ± 0.3 kcal/mol
  C=C(N)F.O   Ea = 82.5 ± 0.3 kcal/mol
  CO.N=CF   Ea = 91.7 ± 2.0 kcal/mol
  C=O.NCF   Ea = 110.6 ± 0.3 kcal/mol


# CC(C)C(N)Cc1ccncc1
  CC(C)C=N.Cc1ccncc1   Ea = 97.0 ± 0.8 kcal/mol
  C[C@H]1C[C@H]2C=NC=C[C@@H]2C[C@H]1N   Ea = 127.3 ± 0.9 kcal/mol


# CC#CC(N)Cc1ccc(N)cc1
  C#CC.N=CCc1ccc(N)cc1   Ea = 77.8 ± 0.9 kcal/mol